Computed reactions and their energies (electronic energies, gas phase; reactants and products apart; closed-shell steps only; ±0.6 kcal/mol)

Reactions of C=C1CCSCC1=C=O

| product | reaction energy (kcal/mol) |
|---|---|
| O=C1CC2=C1CSCC2 | -3.5 |
| C=C(C=O)C(=C)CC=S | 16.9 |
| C=CC(=C)C(=C=O)CS | 17.2 |
| C#CCCSCC#CO | 65.8 |

---

Reactions of CC#CC#CC1CO/C1=N/C

| product | reaction energy (kcal/mol) |
|---|---|
| C=CC#CC#CC.CN=C=O | -8.6 |
| CC#CC#C[C@]12CO[C@H]1N2C | 32.5 |

---

Reactions of OC1OCNC=C1Cl

| product | reaction energy (kcal/mol) |
|---|---|
| C=O.N=C/C(Cl)=C/O | 23.6 |
| C=O.N=C/C(Cl)=C\O | 20.6 |
| O=C/C(Cl)=C\NCO | -2.7 |
| ClC1=COCN=C1.O | 12.2 |
| [O-][C@H]1OC[NH+]=C[C@@H]1Cl | 35.2 |
| C=N/C=C(/Cl)C(O)O | 8.9 |
| C=O.N=CC(Cl)C=O | 25.8 |

---

Reactions of C/C(N)=C(\C)C1N=CN1

| product | reaction energy (kcal/mol) |
|---|---|
| C/C(N)=C(C)/C=N/C=N | -24.0 |

---

Reactions of C=C1CC(C)/C(=N/C)CO1

| product | reaction energy (kcal/mol) |
|---|---|
| C=C=CC(C)/C(CO)=N/C | 27.1 |

---

Reactions of C=CF.[SiH3]CC(=S)Cl

| product | reaction energy (kcal/mol) |
|---|---|
| CC(F)S/C(Cl)=C\[SiH3] | -20.1 |
| FCCS/C(Cl)=C\[SiH3] | -18.0 |
| FC(Cl)CC(=S)C[SiH3] | -25.9 |

---

Reactions of C[C@H]1S[C@](C)(N)/C1=C/Cl

| product | reaction energy (kcal/mol) |
|---|---|
| CC(=N)/C(=C/Cl)C(C)S | -0.2 |

---

Reactions of CCN1CCC2=C1N2

| product | reaction energy (kcal/mol) |
|---|---|
| CCN1[C]C(=N)CC1 | -56.4 |

---

Reactions of C=C(S)/C=C/C.C=NC1=CCN1

| product | reaction energy (kcal/mol) |
|---|---|
| C/C=C/[C@]1(S)CCN=C2NC[C@H]21 | -50.9 |
| C=C(S)[C@H]1CN=C2NC[C@@H]2[C@@H]1C | -50.3 |
| C/C=C/[C@]1(S)CN=C2NC[C@@H]2C1 | -48.8 |
| C=N[C@]12CC(S)=C[C@H](C)[C@H]1CN2 | -48.2 |
| C/C=C/C(=S)CN(C)C1=CCN1 | -22.7 |
| C=NC1=NC[C@H]1[C@@](C)(S)/C=C/C | -32.0 |
| C=NC1=CCN1C(C)/C=C(\C)S | -16.9 |

---

Reactions of C=CC(=O)OC.C[C@@H](N)[C@H](C)P

| product | reaction energy (kcal/mol) |
|---|---|
| CO/C(O)=C/CP[C@@H](C)[C@@H](C)N | -0.4 |
| CO/C(O)=C/CC[C@@H](N)[C@H](C)P | 0.5 |

---

Reactions of CNC(C)C1(C)CCC1

| product | reaction energy (kcal/mol) |
|---|---|
| C.C/N=C/C1(C)CCC1 | 12.3 |
| C.C/N=C\C1(C)CCC1 | 16.8 |
| C/C=N/C.CC1CCC1 | 16.9 |
| C=C(CCC)C(C)NC | -3.4 |

---

Reactions of ON=C=C(CCl)/N=C/S

| product | reaction energy (kcal/mol) |
|---|---|
| O/N=C1/C(CCl)=NC1S | -8.1 |
| N#C/C(CCl)=N/[C]S.O | -22.6 |
| ON=C=C(CCl)NC=S | -7.3 |